Computed reactions, easiest found (electronic energies, gas phase; reactants and products apart; closed-shell steps only; from a machine-learned potential)

reaction, reaction energy, barrier (kcal/mol)
C[C@]12C=C(Br)[C@H]1O2>>CC1=C[C@@]2(Br)O[C@@H]12  2.7 ± 0.5  18.3 ± 0.5
C[C@]12C=C(Br)[C@H]1O2>>Cc1cc(Br)co1  -61.9 ± 0.5  37.2 ± 2.1
CC1=NC(=S)[Si](C)(C)CC1>>CC12CC[Si](C)(C)C(=N1)S2  30.6 ± 0.7  44.2 ± 0.7
CC1=NC(=S)[Si](C)(C)CC1>>CC1=CC[Si](C)(C)C(S)=N1  3.0 ± 0.7  55.9 ± 0.7
CC1=NC(=S)[Si](C)(C)CC1>>C=CC(C)/N=C1/S[Si]1(C)C  18.1 ± 0.7  63.3 ± 0.8
CC1=NC(=S)[Si](C)(C)CC1>>C=[Si](C)CCC(C)N=C=S  32.9 ± 0.7  63.6 ± 2.1
CC1=NC(=S)[Si](C)(C)CC1>>C=C(CC[SiH](C)C)N=C=S  10.7 ± 0.7  66.0 ± 0.7
CC1=NC(=S)[Si](C)(C)CC1>>C[C@]12CC[Si@](C)(C1)C(=S)N2  -10.5 ± 0.7  90.9 ± 0.7
C=C=C(C)PC.N=C/C(Cl)=C/N>>C=C([C@H](C)PC)C(Cl)(C=N)C=N  -22.2 ± 0.8  43.8 ± 0.8
C=C=CC(N)O.O=CC1CO1>>C=C(/C=C(\N)O)[C@H](O)[C@@H]1CO1  -40.6 ± 0.8  32.5 ± 0.8
CCC1=C(F)C(C)CNO1>>C/C=C(\F)C(=O)CC.C=N  -13.1 ± 0.7  23.3 ± 0.7
CCC1=C(F)C(C)CNO1>>CCC(=O)[C@H](F)[C@H](C)C=N  -36.5 ± 0.7  37.7 ± 0.8
CCC1=C(F)C(C)CNO1>>C=C(C)/C(F)=C(/CC)ON  15.7 ± 0.7  77.8 ± 0.7
CN[C@H](CCO)[C@@H](C)NO>>CNC(CCO)C(C)=N.O  -27.0 ± 0.7  62.3 ± 0.7
CN[C@H](CCO)[C@@H](C)NO>>C=O.CN[C@H](C)[C@@H](C)NO  20.1 ± 0.7  80.7 ± 0.7